Computed reactant, transition state and product (electronic energies, gas phase; ±0.7 kcal/mol)

CC1=COCCC(=N)N1C → CC1=[N+](C)C([NH-])=CCOC1 (hydrogen shift)

Start (Å)
C 2.043 -1.066 0.847
C 1.060 -0.164 0.149
C 1.486 0.497 -0.939
O 0.846 1.323 -1.807
C -0.562 1.452 -1.690
C -1.247 0.105 -1.487
C -1.400 -0.210 -0.027
N -2.517 -0.436 0.566
N -0.243 -0.144 0.711
C -0.360 -0.256 2.156
H 2.233 -0.756 1.873
H 1.665 -2.089 0.878
H 2.992 -1.066 0.318
H 2.508 0.351 -1.254
H -0.811 2.132 -0.871
H -0.874 1.909 -2.625
H -2.238 0.124 -1.935
H -0.664 -0.664 -2.000
H -3.271 -0.399 -0.110
H -1.325 0.145 2.447
H 0.436 0.317 2.625
H -0.309 -1.293 2.494

Saddle point (Å), 52.3 kcal/mol above the start
C 2.132 -0.859 0.952
C 1.009 -0.200 0.223
C 1.153 0.271 -1.116
O 0.698 1.589 -1.340
C -0.665 1.589 -1.802
C -1.291 0.292 -1.421
C -1.427 -0.096 -0.039
N -2.475 -0.552 0.571
N -0.221 -0.163 0.753
C -0.424 -0.560 2.144
H 2.516 -0.209 1.740
H 1.831 -1.799 1.413
H 2.945 -1.044 0.255
H 2.132 0.111 -1.553
H -1.120 2.462 -1.332
H -0.707 1.718 -2.888
H -2.106 -0.053 -2.046
H 0.218 -0.342 -1.633
H -3.287 -0.380 -0.010
H -1.276 -0.009 2.528
H 0.471 -0.332 2.713
H -0.664 -1.619 2.209

Product (Å), 40.0 kcal/mol from the start
C 2.022 -0.323 1.058
C 0.850 -0.341 0.133
C 1.051 -0.366 -1.361
O 0.933 0.923 -1.910
C -0.294 1.557 -1.415
C -1.443 0.641 -1.281
C -1.542 -0.317 -0.281
N -2.408 -1.210 0.105
N -0.354 -0.327 0.606
C -0.619 -0.392 2.044
H 1.996 0.558 1.698
H 2.012 -1.199 1.706
H 2.946 -0.313 0.489
H 2.058 -0.710 -1.584
H -0.016 2.025 -0.463
H -0.503 2.348 -2.129
H -2.246 0.689 -2.003
H 0.313 -1.051 -1.789
H -3.247 -1.130 -0.460
H -1.690 -0.318 2.172
H -0.092 0.419 2.544
H -0.282 -1.348 2.440

Changing bonds at start, saddle and product (Å; atoms numbered as listed): C6–H18 1.09, 1.65, 2.49; C3–H18 2.66, 1.23, 1.09


CCC(F)(NN)/C(Br)=C/O → CCC(=[NH+]/[NH-])/C(Br)=C/O.F (loss of hydrogen fluoride)

Start (Å)
C -0.124 2.197 0.464
C 0.354 1.483 -0.790
C 0.111 -0.020 -0.778
F 0.672 -0.511 -1.981
N -1.288 -0.300 -0.750
N -1.670 -1.616 -1.128
C 0.806 -0.728 0.352
Br 2.682 -0.905 0.230
C 0.198 -1.135 1.469
O 0.784 -1.711 2.533
H 0.042 3.268 0.370
H -1.185 2.029 0.636
H 0.418 1.849 1.342
H -0.142 1.879 -1.678
H 1.424 1.632 -0.934
H -1.776 0.343 -1.358
H -1.614 -2.205 -0.311
H -1.014 -1.977 -1.813
H -0.868 -1.002 1.585
H 1.732 -1.783 2.358

Saddle point (Å), 36.2 kcal/mol above the start
C 0.333 2.438 0.526
C 0.215 1.577 -0.728
C -0.212 0.177 -0.450
F 0.751 -1.520 -1.978
N -1.318 -0.250 -0.985
N -1.592 -1.594 -1.308
C 0.533 -0.637 0.492
Br 2.408 -0.552 0.464
C -0.070 -1.354 1.452
O 0.541 -2.064 2.402
H 0.668 3.437 0.257
H -0.629 2.525 1.030
H 1.051 2.016 1.226
H -0.474 2.022 -1.447
H 1.181 1.487 -1.230
H -1.815 0.408 -1.567
H -1.810 -2.092 -0.456
H -0.568 -1.845 -1.669
H -1.147 -1.376 1.537
H 1.497 -2.015 2.255

Product (Å), 13.8 kcal/mol from the start
C -0.142 2.464 0.557
C 0.381 1.589 -0.578
C 0.174 0.129 -0.320
F -1.910 -1.523 -3.532
N -0.467 -0.596 -1.222
N -0.751 -1.874 -1.317
C 0.743 -0.527 0.845
Br 2.651 -0.545 0.977
C 0.046 -1.111 1.826
O 0.544 -1.740 2.900
H 0.035 3.516 0.343
H -1.212 2.318 0.700
H 0.360 2.220 1.492
H -0.105 1.856 -1.518
H 1.449 1.778 -0.716
H -0.832 -0.083 -2.021
H -0.361 -2.354 -0.512
H -1.536 -1.918 -2.743
H -1.035 -1.107 1.800
H 1.509 -1.702 2.857

Bond lengths, start to saddle to product (Å; atoms in order): C3–F4 1.42, 2.48, 4.17; N6–H18 1.01, 1.11, 1.63; F4–H18 2.24, 1.39, 0.96


C=C(C)N1CP1 → CC1=NCPC1 ([1,3] shift of a group)

Start (Å)
C -0.484 -0.801 1.655
C -0.078 -0.564 0.404
C 1.030 -1.318 -0.263
N -0.716 0.362 -0.459
C 0.047 1.520 -0.895
P -1.384 1.851 0.193
H -1.287 -0.234 2.104
H -0.023 -1.584 2.235
H 1.809 -0.638 -0.608
H 0.650 -1.846 -1.138
H 1.475 -2.035 0.422
H 1.015 1.678 -0.429
H -0.006 1.744 -1.951
H -2.350 2.024 -0.825

Saddle point (Å), 44.8 kcal/mol above the start
C -0.370 -0.603 1.341
C 0.139 -0.544 0.072
C 1.024 -1.670 -0.422
N -0.113 0.367 -0.893
C -0.116 1.767 -0.566
P -1.459 2.129 0.654
H -1.268 -0.068 1.612
H 0.018 -1.321 2.050
H 1.985 -1.284 -0.758
H 0.545 -2.145 -1.275
H 1.187 -2.414 0.354
H 0.830 2.044 -0.093
H -0.236 2.351 -1.475
H -2.469 1.552 -0.157

Product (Å), -29.5 kcal/mol from the start
C -0.607 -0.154 1.059
C 0.257 -0.420 -0.158
C 0.630 -1.827 -0.494
N 0.683 0.560 -0.848
C 0.253 1.858 -0.334
P -1.117 1.618 0.913
H -1.462 -0.827 1.111
H -0.020 -0.312 1.967
H 1.275 -1.847 -1.367
H -0.264 -2.420 -0.687
H 1.147 -2.291 0.348
H 1.110 2.341 0.140
H -0.066 2.500 -1.152
H -2.123 1.380 -0.054

Changing bonds at start, saddle and product (Å; atoms numbered as listed): N4–P6 1.76, 2.70, 2.73; C1–P6 3.16, 3.02, 1.85